Calculated start, saddle point and product (gas phase, electronic energies; machine-learned potential, ±0.03 eV)

CC1CCN1C#CON → C=CCCN=C=CON

Start (Å)
C -0.358 -1.217 1.642
C 0.896 -0.813 0.904
C 1.479 -1.905 -0.020
C 0.843 -1.155 -1.205
N 0.653 0.011 -0.315
C -0.387 0.852 -0.435
C -1.356 1.569 -0.539
O -2.300 2.467 -0.674
N -1.769 3.813 -0.872
H -0.107 -1.912 2.443
H -1.064 -1.705 0.969
H -0.851 -0.348 2.077
H 1.608 -0.337 1.577
H 2.565 -1.900 -0.052
H 1.118 -2.913 0.162
H 1.471 -0.950 -2.067
H -0.106 -1.584 -1.534
H -1.132 3.708 -1.660
H -1.172 3.957 -0.060

Saddle point (Å), 1.46 eV above the start
C -0.143 -0.639 1.664
C 1.065 -0.612 0.940
C 1.436 -1.708 -0.052
C 1.401 -0.887 -1.343
N 0.841 0.347 -0.736
C -0.387 0.653 -0.900
C -1.507 0.681 -0.257
O -2.644 1.370 -0.204
N -2.472 2.797 -0.412
H -0.685 -1.580 1.676
H -1.011 0.006 0.867
H -0.184 -0.087 2.596
H 1.871 0.004 1.313
H 2.401 -2.165 0.164
H 0.677 -2.487 -0.048
H 2.385 -0.674 -1.755
H 0.762 -1.297 -2.124
H -2.010 2.855 -1.317
H -1.764 3.064 0.269

Product (Å), -0.84 eV from the start
C 0.639 -1.033 2.215
C 1.545 -1.092 1.241
C 1.254 -1.469 -0.179
C 1.670 -0.386 -1.166
N 0.869 0.841 -1.131
C -0.232 0.895 -0.606
C -1.428 1.019 -0.064
O -2.553 0.690 -0.800
N -3.335 1.852 -1.125
H -0.404 -1.254 2.024
H -1.557 1.335 0.962
H 0.918 -0.764 3.222
H 2.580 -0.856 1.467
H 1.811 -2.373 -0.436
H 0.193 -1.695 -0.301
H 2.704 -0.085 -0.991
H 1.617 -0.753 -2.191
H -2.682 2.496 -1.567
H -3.581 2.273 -0.231

Changing bonds at start, saddle and product (Å; atoms numbered as listed): C1-H11 1.09, 1.34, 3.46; C2-N5 1.49, 1.94, 3.13; C7-H11 3.62, 1.40, 1.08